Easiest reactions found, calculated (electronic energies, gas phase; products apart; closed-shell steps only)

# CO/C(C)=C(/P)C(Cl)Br

| product | reaction energy (kcal/mol) | barrier (kcal/mol) | kind |
|---|---|---|---|
| COC(C)(Br)/C(P)=C/Cl | -1.4 ± 0.6 | 27.2 ± 0.6 | [1,3] shift of a group |
| COC(C)(Br)/C(P)=C\Cl | 1.8 ± 0.6 | 33.7 ± 0.6 | [1,3] shift of a group |
| COC(C)(Cl)/C(P)=C\Br | 2.9 ± 0.6 | 40.2 ± 0.6 | [1,3] shift of a group |
| CO[C@]1(C)P[C@@H]1[C@H](Cl)Br | -0.1 ± 0.7 | 52.8 ± 0.7 |  |
| CC(=O)[C@](C)(P)[C@@H](Cl)Br | -20.4 ± 0.6 | 71.5 ± 0.6 | [1,3] shift of a group |
| C=C=C(P)C(Cl)Br.CO | 33.0 ± 0.6 | 78.5 ± 0.6 | loss of methanol |

---

# O=NC(O)C(=O)F

| product | reaction energy (kcal/mol) | barrier (kcal/mol) | kind |
|---|---|---|---|
| O=NO/C(F)=C/O | 28.6 ± 0.5 | 31.7 ± 0.5 | [1,3] shift of a group |
| N=O.O=CC(=O)F | 23.4 ± 0.5 | 41.5 ± 0.5 |  |
| O=C(F)/[N+]([O-])=C\O | 1.5 ± 0.5 | 44.1 ± 0.5 | [1,2] shift of a group |
| F.O=CN=O.[C-]#[O+] | 21.7 ± 2.1 | 45.6 ± 0.5 |  |
| O=C(F)O/N=C/O | -22.8 ± 0.5 | 53.3 ± 0.5 | [1,3] shift of a group |
| O=C(F)/C(O)=N\O | -15.5 ± 0.5 | 56.3 ± 0.5 | [1,3] hydrogen shift |
| O=N[C@H]1O[C@]1(O)F | 26.9 ± 0.5 | 59.7 ± 0.6 |  |
| O=C=CO.O=NF | 54.8 ± 0.5 | 60.1 ± 0.5 |  |

---

# C[C@H]1CC[C@@](O)(F)O1

| product | reaction energy (kcal/mol) | barrier (kcal/mol) | kind |
|---|---|---|---|
| CC1CCC(=O)O1.F | 0.7 ± 0.6 | 30.0 ± 0.6 | loss of hydrogen fluoride |
| CC(O)CCC(=O)F | 1.2 ± 0.6 | 42.9 ± 0.6 |  |
| CC1CC=C(O)O1.F | 25.7 ± 0.6 | 46.6 ± 0.6 | loss of hydrogen fluoride |
| C=CCCC(O)(O)F | 11.2 ± 0.6 | 64.7 ± 0.6 |  |
| CCC(C)OC(=O)F | -3.0 ± 0.6 | 82.4 ± 0.6 |  |
| C[C@H]1C[C@@H](F)[C@@H](O)O1 | 16.0 ± 0.6 | 86.6 ± 0.6 |  |

---

# C=C1[C@H]2[C@H](F)N12

| product | reaction energy (kcal/mol) | barrier (kcal/mol) | kind |
|---|---|---|---|
| C=C=N/C=C/F | -24.7 ± 0.4 | 26.0 ± 0.4 |  |

---

# O=C(Cl)CC1N=NCOC1=O

| product | reaction energy (kcal/mol) | barrier (kcal/mol) | kind |
|---|---|---|---|
| O[C@]12OCN=N[C@H]1C=C(Cl)O2 | 22.2 ± 0.8 | 49.3 ± 0.8 |  |
| Cl.O=C=CC1N=NCOC1=O | 31.0 ± 0.8 | 50.5 ± 0.8 | loss of hydrogen chloride |
| C=N/N=C/CC(=O)Cl.O=C=O | -10.4 ± 0.8 | 51.0 ± 0.8 | retro-[4+2] cycloaddition |
| O=C(Cl)CC1=C([O-])OCN=[NH+]1 | 3.4 ± 0.8 | 51.7 ± 0.8 |  |
| C=N/N=C\CC(=O)Cl.O=C=O | -8.9 ± 0.8 | 53.3 ± 0.8 | retro-[4+2] cycloaddition |
| O=C/N=N\C(C=O)CC(=O)Cl | 18.3 ± 0.8 | 72.2 ± 0.8 |  |
| CC(=O)Cl.O=c1cnnco1 | 9.0 ± 0.8 | 72.2 ± 0.8 |  |
| O=C1OCN=NC1/C=C(/O)Cl | 20.8 ± 0.8 | 75.8 ± 0.8 | [1,3] hydrogen shift |

---

# CNNC(C)(COC)NC

| product | reaction energy (kcal/mol) | barrier (kcal/mol) | kind |
|---|---|---|---|
| C/N=C(\C)COC.CNN | 15.3 ± 0.7 | 59.4 ± 0.7 |  |
| C=N.CNC(C)(N)COC | -6.0 ± 0.7 | 71.1 ± 0.7 |  |
| C=C(COC)NNC.CN | 18.2 ± 0.7 | 74.3 ± 0.7 | loss of methylamine |
| [CH2-][NH2+]NC(C)(COC)NC | 53.0 ± 0.7 | 80.9 ± 0.7 | [1,2] hydrogen shift |
| C.CN/N=C(\COC)NC | 2.4 ± 0.7 | 93.6 ± 0.7 | loss of methane |

---

# C[C@H]1CC[C@]1(C)PO

| product | reaction energy (kcal/mol) | barrier (kcal/mol) | kind |
|---|---|---|---|
| CC1=C(C)CC1.OP | 29.4 ± 0.6 | 57.4 ± 0.6 |  |
| C[C@H]1CC[C@H]1C.O=P | 28.5 ± 0.6 | 73.2 ± 0.6 |  |

---

# N#CC(=O)N=C1C=C1

| product | reaction energy (kcal/mol) | barrier (kcal/mol) | kind |
|---|---|---|---|
| N#CC1=NC2=CC2O1 | 27.2 ± 0.6 | 32.3 ± 0.6 | ring closure (ring of 5) |
| N#C/C(O)=N/C1=C=C1 | 29.3 ± 0.6 | 36.2 ± 0.6 | [1,5] hydrogen shift |
| N#CC(=O)NC1=C=C1 | 18.3 ± 0.6 | 81.5 ± 0.6 | [1,3] hydrogen shift |